Easiest reactions found, calculated (electronic energies, gas phase; relative to separate molecules; products apart, ions in contact; closed-shell steps only)

reaction, reaction energy, barrier (kcal/mol)
C=N[C@@H]1CS[C@@]1(S)Cl >> C=NC1CSC1=S.Cl  +3 ± 1  32 ± 1
C=N[C@@H]1CS[C@@]1(S)Cl >> C/N=C/CSC(=S)Cl  -10 ± 1  40 ± 1
C=N[C@@H]1CS[C@@]1(S)Cl >> C=NC(CS)C(=S)Cl  -1 ± 1  41 ± 1
C=N[C@@H]1CS[C@@]1(S)Cl >> C=CN=C.S=C(S)Cl  +17 ± 1  68 ± 1
CC([SiH3])C#N.OC1=CSBO1 >> C[C@@H]([SiH3])C(=N)[C@@H]1SBOC1=O  -20 ± 1  16 ± 1
CC([SiH3])C#N.OC1=CSBO1 >> CC([SiH3])=C=NC1(O)CSBO1  +1 ± 1  38 ± 1
CC([SiH3])C#N.OC1=CSBO1 >> CC(C#N)[SiH2]OC1=CSBO1.[H][H]  -18 ± 1  41 ± 1
CC([SiH3])C#N.OC1=CSBO1 >> CC([SiH3])C(=N)OC1=CSBO1  -5 ± 1  44 ± 1
N=c1ccss1 >> N#C/C=C\SS  +9 ± 1  38 ± 1
N=c1ccss1 >> N=C1SC1C=S  +33 ± 1  63 ± 2
N=c1ccss1 >> N=C1C[C]SS1  +41 ± 1  64 ± 1
N=c1ccss1 >> NC1=C=CSS1  +35 ± 1  66 ± 1
CC(O)C1=CCSCN1 >> C=CC(=N)C(C)O.C=S  +38 ± 1  47 ± 1
CC(O)C1=CCSCN1 >> C=N/C(=C\CS)C(C)O  +21 ± 1  61 ± 1
CC(O)C1=CCSCN1 >> C=CC1=CCSCN1.O  +15 ± 1  69 ± 1
CC(O)C1=CCSCN1 >> C/C=C1\C=CSCN1.O  +13 ± 1  93 ± 1
CC(O)C1=CCSCN1 >> CC(O)C1=[C-]CSC[NH2+]1  +65 ± 1  110 ± 1
CC(S)COC(F)=C=O >> C[C@@H]1CO[C@@H](F)C(=O)S1  -48 ± 1  27 ± 1
CC/C(F)=C1/CS1 >> CCC(F)=C=CS  +8 ± 1  62 ± 2
CC/C(F)=C1/CS1 >> CCC1=C(CF)S1  +20 ± 1  67 ± 1
CC/C(F)=C1/CS1 >> CC=C=C1CS1.F  +24 ± 1  73 ± 1
C[C@@H]1C[C@H]1C#CBr >> C=CCC=C=CBr  -9 ± 1  57 ± 1
C[C@@H]1C[C@H]1C#CBr >> C[C@@]12C[C@@H]1/C2=C\Br  +4 ± 1  82 ± 2
C[C@@H]1C[C@H]1C#CBr >> C[C@@H]1[C@H]2/C(=C/Br)[C@@H]12  +6 ± 1  86 ± 2
C[C@@H]1C[C@H]1C#CBr >> C/C=C/C=C=CBr  -15 ± 1  89 ± 1
C[C@@H](N)[C@H](N=S)N(C)N >> CC(N)/C=N/[S-].CN=[NH2+]  +14 ± 2  15 ± 2
C[C@@H](N)[C@H](N=S)N(C)N >> CC=N.CN(N)/C=N/S  -4 ± 2  16 ± 2
C[C@@H](N)[C@H](N=S)N(C)N >> CC(=N)C(NS)N(C)N  -20 ± 2  32 ± 2
C[C@@H](N)[C@H](N=S)N(C)N >> C[C@H]1NSN[C@@H]1N(C)N  -22 ± 2  36 ± 2
C[C@@H](N)[C@H](N=S)N(C)N >> CC(N)/C(=N\S)N(C)N  -22 ± 2  47 ± 2